Loss of dimethylamine, calculated (electronic energies, gas phase; products apart; closed-shell steps only; from a machine-learned potential, ±0.03 eV)

barrier, reaction energy in eV
CN(C)C1COCCO1 | C1=COCCO1.CNC | 2.99 | 0.79
COC(C)(Cl)N(C)C | C=C(Cl)OC.CNC | 3.13 | 1.29
C=C(C(C)=O)C(C)(N)N(C)C | C=C(C(C)=N)C(C)=O.CNC | 2.45 | 0.59
CN(C)[C@@](O)(F)[C@@H](F)S | CNC.O=C(F)C(F)S | 1.47 | 0.53